Isomers by computed energy, kcal/mol (electronic energies, gas phase; best shapes found; from a machine-learned potential, ±0.6 kcal/mol)

| isomer | energy |
|---|---|
| CCN1C(=O)OC(F)C1(C)C | 0.0 |
| CCN(C=O)C(C)(C)C(=O)F | 9.4 |
| CCN(C(=O)F)C(C)(C)C=O | 14.4 |
| C=C(C)C(F)OC(=O)NCC | 15.5 |
| CC/N=C(\C)C(F)OC(C)=O | 23.1 |
| CC[NH+]1C(=O)O[C-](F)C1(C)C | 81.4 |

| isomer | energy |
|---|---|
| C=CC(Cl)C=C=O | 0.0 |
| C=C1C(O)=CC1Cl | 8.3 |
| C=C1C=CC1(O)Cl | 12.5 |
| C[C@@]12C(=O)[C@H]1[C@@H]2Cl | 18.6 |
| C=C=C(O)/C=C/Cl | 19.9 |
| OC1=C(CCl)C=C1 | 44.7 |

| isomer | energy |
|---|---|
| C=C(O)/C(Br)=C/N | 0.0 |
| C=C(O)/C(Br)=C\N | 3.1 |
| CC(N)C(Br)=C=O | 6.4 |
| NC1CC(O)=C1Br | 11.8 |
| [NH3+]C1CC([O-])=C1Br | 38.6 |

| isomer | energy |
|---|---|
| C/N=C/CC(=C=O)/N=N/C | 0.0 |
| CN1N=C(C2CN2C)C1=O | 12.9 |
| C/N=N/C(=C=O)C1CN1C | 17.2 |
| C/N=C/CN(C)N=C=C=O | 18.5 |
| CN=[N+]=C=C([O-])C1CN1C | 32.2 |

| isomer | energy |
|---|---|
| CC1(C)C=NC(BO)=C1 | 0.0 |
| BC1=CC(C)(C)C(O)=N1 | 40.8 |
| CC(C)(C=O)CC1=NB1 | 48.7 |
| CC1(C)C=C2BN2C1O | 64.3 |
| CC1(C)C=C=BNC1O | 85.3 |

| isomer | energy |
|---|---|
| C=C=C(C=N)/C=C/C | 0.0 |
| C=C1N=C/C1=C/CC | 2.2 |
| C=C1NC=C1/C=C/C | 4.8 |
| CC1C=C2[CH-][NH+]=C2C1 | 45.4 |